Calculated start, saddle point and product (gas phase, electronic energies; machine-learned potential, ±0.6 kcal/mol)

[BH3-]/[O+]=C(/F)CC(C)(C)C → BOC(F)CC(C)(C)C ([1,3] hydrogen shift)

23
reactant, positions in Å
C -0.853 0.314 0.303
C -1.142 0.757 -1.081
O -0.813 1.776 -1.637
F -1.863 -0.090 -1.793
C 0.132 -0.880 0.389
C -0.507 -2.172 -0.114
C 0.485 -1.037 1.867
C 1.398 -0.580 -0.411
H -0.446 1.175 0.827
H -1.803 0.029 0.758
H 0.179 -3.002 0.052
H -0.731 -2.133 -1.177
H -1.432 -2.389 0.423
H -0.405 -1.246 2.462
H 0.955 -0.134 2.254
H 1.180 -1.866 1.996
H 1.877 0.336 -0.066
H 1.184 -0.466 -1.476
H 2.105 -1.403 -0.304
B 0.037 3.034 -0.885
H -0.706 3.348 0.006
H 0.140 3.816 -1.779
H 1.057 2.507 -0.531

23
transition state, 14.8 kcal/mol above the reactant
C -0.778 0.388 0.378
C -1.071 1.014 -0.948
O -1.665 2.086 -1.086
F -0.995 0.207 -1.995
C 0.153 -0.831 0.470
C -0.506 -2.080 -0.115
C 0.394 -1.063 1.962
C 1.493 -0.574 -0.215
H -0.418 1.205 1.005
H -1.768 0.117 0.763
H 0.140 -2.943 0.048
H -0.681 -1.989 -1.183
H -1.461 -2.280 0.375
H -0.545 -1.229 2.492
H 0.895 -0.206 2.416
H 1.024 -1.940 2.109
H 1.975 0.319 0.184
H 1.382 -0.449 -1.290
H 2.155 -1.424 -0.042
B -0.132 2.810 -1.291
H -0.011 3.511 -0.336
H -0.161 3.217 -2.407
H 0.605 1.827 -1.214

23
product, -31.2 kcal/mol relative to the reactant
C -0.460 0.441 0.487
C -0.593 1.119 -0.851
O -1.152 2.391 -0.659
F -1.458 0.421 -1.663
C 0.273 -0.908 0.521
C -0.473 -1.987 -0.263
C 0.351 -1.336 1.987
C 1.693 -0.769 -0.026
H 0.070 1.143 1.135
H -1.470 0.332 0.890
H 0.018 -2.951 -0.116
H -0.494 -1.776 -1.330
H -1.505 -2.077 0.081
H -0.647 -1.441 2.415
H 0.900 -0.603 2.580
H 0.862 -2.294 2.076
H 2.245 0.008 0.506
H 1.700 -0.528 -1.089
H 2.234 -1.707 0.098
B -0.879 3.386 -1.530
H -1.418 4.426 -1.341
H -0.113 3.197 -2.427
H 0.346 1.208 -1.398

Changing bonds at start, saddle and product (Å; atoms numbered as listed): B20-H23 1.20, 1.23, 2.50; C2-H23 2.86, 1.88, 1.09